Lowest calculated barriers found (gas phase, electronic energies; reactants and products apart; closed-shell steps only; machine-learned potential)

reactant: BC.FC(F)(F)c1ccc(C2CN2)cc1
product: CB[C@]1([C@@H]2CN2)C=CC(C(F)(F)F)=CC1
barrier: 19.7 ± 1.1 kcal/mol
reaction energy: +3.0 ± 1.1 kcal/mol

reactant: BC.FC(F)(F)c1ccc(C2CN2)cc1
product: C=[NH+]C([BH2-]C)c1ccc(C(F)(F)F)cc1
barrier: 34.8 ± 1.1 kcal/mol
reaction energy: -6.2 ± 1.1 kcal/mol

reactant: CCSCCNO
product: CCSCC=N.O
barrier: 62.1 ± 0.5 kcal/mol
reaction energy: -26.2 ± 0.5 kcal/mol

reactant: CCSCCNO
product: CC.ON1CCS1
barrier: 82.3 ± 2.1 kcal/mol
reaction energy: +30.6 ± 0.5 kcal/mol

reactant: CCSCCNO
product: CCSCNCO
barrier: 87.5 ± 0.7 kcal/mol
reaction energy: -27.2 ± 0.5 kcal/mol

reactant: CCSCCNO
product: C=NO.CCSC
barrier: 99.6 ± 0.5 kcal/mol
reaction energy: +13.0 ± 0.5 kcal/mol

reactant: CC(=O)OC1CN1
product: C1=NC1.CC(=O)O
barrier: 36.1 ± 0.5 kcal/mol
reaction energy: +22.3 ± 0.5 kcal/mol

reactant: CC(=O)OC1CN1
product: CC(=O)NCC=O
barrier: 40.4 ± 0.5 kcal/mol
reaction energy: -24.9 ± 0.5 kcal/mol

reactant: CC(=O)OC1CN1
product: [CH2-]/[NH+]=C/OC(C)=O
barrier: 43.8 ± 0.5 kcal/mol
reaction energy: +27.1 ± 0.5 kcal/mol

reactant: CC(=O)OC1CN1
product: CC(=O)OCC=N
barrier: 47.1 ± 0.5 kcal/mol
reaction energy: -15.5 ± 0.5 kcal/mol

reactant: CC(=O)OC1CN1
product: CC(=N)OC(C)=O
barrier: 60.0 ± 2.1 kcal/mol
reaction energy: -26.1 ± 0.5 kcal/mol

reactant: CC(=O)OC1CN1
product: C/N=C/OC(C)=O
barrier: 60.7 ± 0.5 kcal/mol
reaction energy: -15.6 ± 0.5 kcal/mol

reactant: CC(=O)OC1CN1
product: CC(=O)O/C=C/N
barrier: 64.6 ± 0.5 kcal/mol
reaction energy: -12.5 ± 0.5 kcal/mol

reactant: CC(=O)OC1CN1
product: CC(=O)CNC=O
barrier: 67.9 ± 0.5 kcal/mol
reaction energy: -26.8 ± 0.5 kcal/mol

reactant: CC(=O)OC1CN1
product: C1=CN1.CC(=O)O
barrier: 70.1 ± 0.6 kcal/mol
reaction energy: +55.7 ± 0.5 kcal/mol

reactant: CC(=O)OC1CN1
product: C=NCOC(C)=O
barrier: 74.1 ± 0.5 kcal/mol
reaction energy: -11.0 ± 0.5 kcal/mol

reactant: CC(=O)OC1CN1
product: C=C(O)OC1CN1
barrier: 74.9 ± 0.5 kcal/mol
reaction energy: +24.1 ± 0.5 kcal/mol

reactant: CC(=O)OC1CN1
product: C=C=O.OC1CN1
barrier: 75.3 ± 0.5 kcal/mol
reaction energy: +36.9 ± 0.5 kcal/mol

reactant: CC(=O)OC1CN1
product: C[C@]1(O)O[C@H]2CN21
barrier: 87.2 ± 0.5 kcal/mol
reaction energy: +25.8 ± 0.5 kcal/mol

reactant: BC.SC1CN1
product: CB[C@H]1N[C@@H]1S.[H][H]
barrier: 22.6 ± 0.4 kcal/mol
reaction energy: -2.9 ± 0.4 kcal/mol

reactant: BC.SC1CN1
product: CBCNCS
barrier: 30.0 ± 0.4 kcal/mol
reaction energy: -39.5 ± 0.4 kcal/mol

reactant: BC.SC1CN1
product: C=N.CBCS
barrier: 30.1 ± 0.4 kcal/mol
reaction energy: -24.1 ± 0.4 kcal/mol

reactant: BC.SC1CN1
product: CB1CNC1S.[H][H]
barrier: 30.7 ± 0.4 kcal/mol
reaction energy: -9.7 ± 0.4 kcal/mol

reactant: C=NB(C)C#CCNN
product: C=C=CB(C)N=C.N=N
barrier: 46.4 ± 0.6 kcal/mol
reaction energy: +20.4 ± 0.6 kcal/mol

reactant: C=NB(C)C#CCNN
product: CB1C#CCN(N)CN1
barrier: 61.0 ± 0.7 kcal/mol
reaction energy: -4.0 ± 0.7 kcal/mol

reactant: C=NB(C)C#CCNN
product: C=NB(C)C#CC=N.N
barrier: 61.0 ± 0.7 kcal/mol
reaction energy: -11.7 ± 0.6 kcal/mol

reactant: C=NB(C)C#CCNN
product: C=N[B-](C)=C=C=C[NH2+]N
barrier: 75.0 ± 0.7 kcal/mol
reaction energy: +41.8 ± 0.6 kcal/mol

reactant: C=NB(C)C#CCNN
product: C=NB(C)C1=CNNC1
barrier: 75.8 ± 2.1 kcal/mol
reaction energy: -23.0 ± 0.6 kcal/mol

reactant: C=NB(C)C#CCNN
product: C=NB(C)/C=C1\CNN1
barrier: 87.6 ± 0.7 kcal/mol
reaction energy: -3.5 ± 0.6 kcal/mol

reactant: B.OCCC1CN1
product: BCNCCCO
barrier: 25.9 ± 0.5 kcal/mol
reaction energy: -33.6 ± 0.5 kcal/mol

reactant: B.OCCC1CN1
product: BC(CCO)NC
barrier: 26.2 ± 0.5 kcal/mol
reaction energy: -31.6 ± 0.5 kcal/mol

reactant: B.OCCC1CN1
product: [BH3-]C/[NH+]=C/CCO
barrier: 26.6 ± 0.5 kcal/mol
reaction energy: -14.9 ± 0.5 kcal/mol